Calculated relative energies of isomers, kcal/mol (gas phase, no zero-point energy; best shapes found; machine-learned potential)

| isomer | energy |
|---|---|
| C=C1COCC(C)(O)C1=N | 0.0 |
| C=C[C@H]1OC[C@](C)(O)C1=N | 2.1 ± 0.7 |
| C=C1[C@H]2OC[C@](C)(O)[C@@]12N | 25.9 ± 0.7 |
| C=C1[C@@H](OC)[C@@]1(N)C(C)=O | 32.2 ± 0.7 |

---

| isomer | energy |
|---|---|
| C=NC/C(F)=C(\C=C=O)OC | 0.0 |
| C/N=C(/F)CC(=O)C#COC | 6.1 ± 0.8 |
| COC(=C=C=O)C1(F)CN1C | 18.8 ± 0.8 |
| COC(=C=C=O)C1(F)[CH-][NH+]1C | 59.3 ± 0.8 |

---

| isomer | energy |
|---|---|
| N[C@]12C[C@@]1(S)CC=N2 | 0.0 |
| C=CNC(=N)C(=C)S | 0.6 ± 0.6 |
| C=C/N=C(/N)C(=C)S | 2.4 ± 0.6 |
| C=C([S-])C(=[NH2+])/N=C\C | 8.8 ± 0.6 |
| C=C=C(N)/N=C\CS | 27.0 ± 0.6 |

---

| isomer | energy |
|---|---|
| NC1=C(C=S)COC1=S | 0.0 |
| NC1=C(S)OCC1=C=S | 34.9 ± 0.7 |
| NC(=C=S)C(=C=S)CO | 51.5 ± 0.7 |
| NC(=C\[S-])/C(C#[S+])=C/O | 54.4 ± 2.1 |
| NC(=C\[S-])/C(C#[S+])=C\O | 57.1 ± 2.1 |

---

| isomer | energy |
|---|---|
| OC1NCCN1 | 0.0 |
| NCC/C=N/O | 34.2 ± 0.4 |
| ONC1CCN1 | 51.5 ± 0.4 |

---

| isomer | energy |
|---|---|
| CP1CC1(Br)C=O | 0.0 |
| CP1COC=C1Br | 0.8 ± 0.5 |
| C=P(C)=C(Br)C=O | 24.2 ± 0.5 |
| C=P1=C(Br)COC1 | 50.1 ± 0.5 |

---

| isomer | energy |
|---|---|
| CSC#CCC/C=N\N | 0.0 |
| C=C=C(SC)N(N)C=C | 12.4 ± 0.6 |
| C#C[C@]1(SC)[C@H](C)N1N | 19.3 ± 0.6 |

---

| isomer | energy |
|---|---|
| CC1=C(C(N)=S)CO1 | 0.0 |
| C=C=C(CO)C(N)=S | 3.8 ± 0.6 |
| C=CC1(CO)SC1=N | 12.0 ± 0.6 |
| C=C1OC/C1=C(/N)S | 16.6 ± 0.6 |
| C=C=C(CO)C(=N)S | 18.4 ± 0.6 |
| C=C=C1COC1(N)S | 32.8 ± 0.6 |

---

| isomer | energy |
|---|---|
| NN/N=C\C(N)=O | 0.0 |
| N=C(N)C[N+](=N)[O-] | 15.0 ± 0.5 |
| NC1=NNN(O)C1 | 33.0 ± 0.5 |
| NC12CN(NN1)O2 | 55.5 ± 0.5 |

---

| isomer | energy |
|---|---|
| C[SiH2]N1C=NCC1CCl | 0.0 |
| ClCC1CN2CN1C[SiH2]2 | 22.4 ± 0.6 |
| [SiH3]CN1C=NCC1CCl | 33.0 ± 0.6 |
| [SiH3]C/N=C/N=C\CCCl | 46.0 ± 0.6 |